Loss of hydrogen bromide: 6 computed examples (electronic energies, gas phase; products apart; closed-shell steps only; ±2 kJ/mol)

(barrier, reaction energy; kJ/mol)
CC[C@H](C)[C@@](C)(Br)[SiH2]O → Br.C=C([SiH2]O)C(C)CC: 175, 91
CC(O)C(=S)Br → Br.CC(O)=C=S: 204, 119
C=C1CC1/N=C(\[SiH2]C)C(=S)Br → Br.C=C1C/C1=N/C(=C=S)[SiH2]C: 209, 108
CC[C@H]1N=N[C@]1(O)Br → Br.CCC1=NN=C1O: 224, 127
N[C@]1(Br)C[C@@]1(Br)CF → Br.NC1(Br)C=C1CF: 298, 156
C=C(Br)C(C)(F)CO → Br.C#CC(C)(F)CO: 300, 144